Calculated reaction energies (gas phase, electronic energies; products apart; closed-shell steps only; machine-learned potential, ±0.6 kcal/mol)

reaction, reaction energy (kcal/mol)
CCC1=C(C(C)C)CC1C -> C=C(/C(=C\C)CC)C(C)C | -2.1
CCC1=C(C(C)C)CC1C -> CC=C=C(CCC)C(C)C | 7.6
C=NCC(C)N(N)CN -> C=NC/C(C)=N\CN.N | -11.7
C=NCC(C)N(N)CN -> C=N.C=NCC(C)NN | 20.4
C=NCC(C)N(N)CN -> C[C@@H]1CNC[C@@H](N)N1N | -19.4
CCC(NOC)(PN)N(C)O -> CC.CO/N=C(/PN)N(C)O | 7.3